Computed activation energies (gas phase, no zero-point energy; relative to separate molecules; from a machine-learned potential)

reactant: C1=CCC=C1.O=C=Cc1ccncc1
product: O=C=C[C@]12C=CN=C[C@H]1[C@H]1C=C[C@@H]2C1
barrier: 35.1 ± 1.1 kcal/mol

reactant: C1=CCC=C1.O=C=Cc1ccncc1
product: O=C=CC1=CC=NC(C2C=CC=C2)C1
barrier: 42.5 ± 1.0 kcal/mol

reactant: C1=CCC=C1.O=C=Cc1ccncc1
product: O=CC(C1=CCC=C1)c1ccncc1
barrier: 81.5 ± 2.2 kcal/mol